Addition, calculated (gas phase, no zero-point energy; relative to separate molecules; closed-shell steps only)

(barrier; kcal/mol)
CCC(Cl)NC.O=CC1=[PH]=C1F | CCC(Cl)[NH+](C)C1(C=O)P[C-]1F | 30.6 ± 0.8
CN1CCC1=O.F/C=C/C1CN1 | CN1CC[C@@]1(O)[C@H](F)/C=C1/CN1 | 57.7 ± 0.8
CC/C=C/CF.CC1=C(S)C1F | C/C=C\[C@@H](CF)[C@@]1(C)[C@H](S)[C@@H]1F | 31.9 ± 0.8
C/N=C/CCl.COC(=N)OC | C=NC(CCl)NC(OC)OC | 51.5 ± 0.8
CNNC(C)=S.NC1=NOCC1 | CNNC(C)SN1OCC=C1N | 51.3 ± 0.8
CCC(Cl)NC.O=CC1=[PH]=C1F | CN[C@@H](Cl)[C@H](C)[C@]1(F)P/C1=C/O | 57.6 ± 0.8
BCC(=O)CF.CCC#CPO | BCC(O)(CF)C(=C=PO)CC | 31.2 ± 0.8
C=C1C=C(Cl)O1.C[Si]1(O)CC1 | CC1(O[Si]2(C)CC2)C=C(Cl)O1 | 50.1 ± 0.8
CCN=C=S.NC1CCN1S | CC/N=C(/S)NC1CCN1S | 35.1 ± 0.8
C=CC/C=N/C.CB1C/C1=C/Br | C=CC[C@@H](NC)[C@@H](Br)C1=CB1C | 18.0 ± 0.8
FC=C=CS.N=CC(N)Cl | N[C@@H](Cl)[C@@H](N)/C(C=S)=C/F | 13.0 ± 0.7
C/C(C=O)=C\O.C/C=C\ONC | CCC(O/C=C(\C)C=O)ONC | 35.0 ± 0.8
C#CS.NCOCBr | S/[C-]=C/[NH2+]COCBr | 33.0 ± 0.6
CC1C=C1C=O.CCn1nc(C)[nH]os1 | Cc1nn([C@@H](C)[C@@H]2/C(=C\O)[C@H]2C)so[nH]1 | 59.4 ± 1.1
CNC(=N)F.FC1=CCC1S | C/N=C(/F)N[C@@]1(F)CC[C@@H]1S | 45.2 ± 0.8
C=NC(=N)Cl.N#COC(N)F | C=N/C(Cl)=N/C(=N)OC(N)F | 43.4 ± 0.8
COC(C)=S.NC1N=CN1S | CO[C@@](C)(S)N[C@H]1N=CN1S | 33.5 ± 0.8
O=C1NCCN1.SC1CC=CC1 | OC1(SC2CC=CC2)NCCN1 | 29.0 ± 0.8
C=CC(=C)C#N.Oc1ccno1 | C=CC(=C=N)Cc1cnoc1O | 57.2 ± 0.8
C=C/C=C\CO.OC1=CC=C=C1 | OC/C=C\C=C/C1C=CC(O)=C1 | 5.4 ± 2.1
C/C(Cl)=C(\N)Br.C/N=C/C(=O)F | C=C(Cl)[C@@](N)(Br)[C@H](NC)C(=O)F | 30.4 ± 0.9
N=C1C=NCC1.O=NS | N=C1CCNC1ON=S | 8.6 ± 0.7
CCC(Cl)NC.O=CC1=[PH]=C1F | CC[C@@H](Cl)NC[C@@]1(F)P/C1=C/O | 48.4 ± 0.8
FC(F)=CCl.N/C=N\C=O | NC(N=C=O)C(F)(F)CCl | 45.3 ± 0.7
C#CP1CC1=C.S=C1CCSN1 | C#CP1C=C1CC1(S)CCSN1 | 40.7 ± 0.8